Isomers by computed energy, kcal/mol (electronic energies, gas phase; best shapes found; ±0.7 kcal/mol)

isomer,energy
CC#CC(C=O)=C(C)C,0.0
CC#CC1=COCC1C,2.1
CC#C[C@]1(C=O)C[C@@H]1C,8.4

isomer,energy
C=C1S[C@](C)(O)C[C@H]1OC,0.0
CO[C@H]1C[C@](C)(O)CC1=S,0.8
C=C(S)C(CC(C)=O)OC,4.7
C=C1C[C@H](OC)[C@@](C)(S)O1,6.7